Retro-[4+2] cycloaddition: 10 computed examples (gas phase, electronic energies; closed-shell steps only; from a machine-learned potential)

(barrier; eV)
C1CC2COC(=N2)O1 | C=C.O=C1N=CCO1 | 0.62 ± 0.03
CN1C=CCC(C)(C)O1 | C=C/C=N/C.CC(C)=O | 1.20 ± 0.03
CC1=NOC(=O)NC1(O)Cl | C/C(N=O)=C(\O)Cl.N=C=O | 3.08 ± 0.03
Fc1ccc(N2C=CNC=C2)cc1 | C#C.N=C/C=N/c1ccc(F)cc1 | 3.28 ± 0.04
C1=CN(Cc2ccccc2)C=CN1 | C#C.N=C/C=N/Cc1ccccc1 | 3.31 ± 0.04
N#CCN1C=CNC=C1 | C#C.N#CC/N=C/C=N | 3.36 ± 0.03
C1=CNC=CN1 | C#C.N=CC=N | 3.38 ± 0.02
CCN1C=CNC=C1 | C#C.CC/N=C/C=N | 3.40 ± 0.03
CC(C)(C)N1C=CNC=C1 | C#C.CC(C)(C)/N=C/C=N | 3.40 ± 0.03
C=CN1C=CNC=C1 | C#C.C=C/N=C/C=N | 3.43 ± 0.02